Computed reactions, easiest found (electronic energies, gas phase; reactants and products apart; closed-shell steps only)

Reactions of C[C@@H](CN)[C@@](C)(O)NCF

| product | barrier (kJ/mol) | reaction energy (kJ/mol) | kind |
|---|---|---|---|
| C=N[C@](C)(O)[C@@H](C)CN.F | 161 ± 3 | 51 ± 3 | loss of hydrogen fluoride |
| CC(=O)C(C)CN.NCF | 174 ± 3 | 39 ± 3 |  |
| C=C(C)C(C)(O)NCF.N | 322 ± 3 | 78 ± 3 | loss of ammonia |
| C.CC(CN)C(=O)NCF | 353 ± 3 | -18 ± 3 | loss of methane |
| CC(=O)NCF.CCCN | 363 ± 3 | 8 ± 3 |  |

Reactions of C=CC(=O)CC=C=S

| product | barrier (kJ/mol) | reaction energy (kJ/mol) | kind |
|---|---|---|---|
| C=CC1C=CC(=S)O1 | 132 ± 2 | -64 ± 2 |  |
| C=CC1=CCC(=S)O1 | 145 ± 2 | -71 ± 2 |  |
| S=C1OC2=CCC1C2 | 306 ± 9 | 191 ± 9 |  |

Reactions of CC1COC(=S)OP1F

| product | barrier (kJ/mol) | reaction energy (kJ/mol) | kind |
|---|---|---|---|
| C=C(C)P(F)OC(=O)S | 231 ± 3 | -25 ± 3 |  |
| C=CC.O=C=S.O=PF | 279 ± 3 | -14 ± 3 |  |
| C/C(COC(=O)S)=P\F | 287 ± 3 | 60 ± 3 |  |
| CC1=POC(=S)OC1.F | 293 ± 3 | 169 ± 3 | loss of hydrogen fluoride |
| CC(C=O)P(F)OC=S | 307 ± 3 | 36 ± 3 |  |
| C/C(COC(O)=S)=P\F | 322 ± 3 | 98 ± 3 |  |

Reactions of Clc1conc1Br.O=C=C1CP1

| product | barrier (kJ/mol) | reaction energy (kJ/mol) | kind |
|---|---|---|---|
| O=C1N2O[C@@H](C(Cl)=C2Br)[C@]12CP2 | 118 ± 4 | -41 ± 4 | [4+2] cycloaddition |
| O=C(C1=PC1)C1(Cl)CON=C1Br | 140 ± 4 | -22 ± 4 | addition |
| O=C(C1=[PH]=C1)N1OC=C(Cl)C1Br | 226 ± 4 | 20 ± 4 | addition |

Reactions of C=C[C@@H](SC)C(=N)[C@H](C)C=O

| product | barrier (kJ/mol) | reaction energy (kJ/mol) | kind |
|---|---|---|---|
| CS[C@H]1C(=N)C(C)=CO[C@H]1C | 193 ± 3 | -66 ± 3 |  |
| CSC1=CC[C@@H](O)[C@@H](C)C1=N | 201 ± 3 | -79 ± 3 |  |
| CSC1=CCOCC(C)C1=N | 220 ± 3 | -6 ± 3 |  |
| C=C/C(SC)=C(/N)C(C)C=O | 276 ± 3 | -20 ± 3 | [1,3] hydrogen shift |
| CS[C@H]1C([C@H](C)C=O)=N[C@@H]1C | 368 ± 3 | 14 ± 3 |  |

Reactions of BNC=O.COn1oo[pH]oc1=O

| product | barrier (kJ/mol) | reaction energy (kJ/mol) | kind |
|---|---|---|---|
| CON1OOPOC1OBNC=O | 60 ± 4 | -148 ± 4 | addition |